Calculated reactions, lowest barriers found (gas phase, electronic energies; reactants and products apart; machine-learned potential, ±0.7 kcal/mol)

CC=C1CSC1.FC(Br)C1=CC1

| product | barrier (kcal/mol) | reaction energy (kcal/mol) | kind |
|---|---|---|---|
| C[C@@H](C1=CSC1)[C@@H]1C[C@H]1[C@H](F)Br | 19 | -54 | addition |
| CCC1(C2(C(F)Br)C=C2)CSC1 | 32 | -27 | addition |
| C[C@@H](C1=C([C@@H](F)Br)C1)C1CSC1 | 82 | -29 | addition |


BC(C)C(O)(CC)CC

| product | barrier (kcal/mol) | reaction energy (kcal/mol) | kind |
|---|---|---|---|
| [BH2-]=C(C)C([OH2+])(CC)CC | 51 | +45 | [1,3] hydrogen shift |
| BCC.CCC(=O)CC | 67 | +9 |  |
| BC(C)C(=O)CC.CC | 86 | +8 | loss of ethane |


COCC(C)OS(C)(=O)=O

| product | barrier (kcal/mol) | reaction energy (kcal/mol) | kind |
|---|---|---|---|
| C/C=C/OC.CS(=O)(=O)O | 46 | +15 |  |
| C=CCOC.CS(=O)(=O)O | 46 | +21 |  |
| C=S(=O)(O)OC(C)COC | 70 | +45 | [1,3] hydrogen shift |